Easiest reactions found, calculated (electronic energies, gas phase; products apart; from a machine-learned potential)

From COCC(=S)C1CC1
- COCC1=CCCS1: Ea = 45 ± 2 kcal/mol, energy change -19 ± 1 kcal/mol
- C=C(S)C1CC1.C=O: Ea = 50 ± 1 kcal/mol, energy change +15 ± 1 kcal/mol
- CO/C=C(/S)C1CC1: Ea = 56 ± 1 kcal/mol, energy change +3 ± 1 kcal/mol
- C/C=C/C(=S)COC: Ea = 56 ± 2 kcal/mol, energy change -7 ± 1 kcal/mol
- C=CCC(=S)COC: Ea = 56 ± 2 kcal/mol, energy change -2 ± 1 kcal/mol
- CCC1=C(COC)S1: Ea = 62 ± 1 kcal/mol, energy change +22 ± 1 kcal/mol
- COCC(S)=C1CC1: Ea = 67 ± 1 kcal/mol, energy change +14 ± 1 kcal/mol
- C=C(C)C(=S)COC: Ea = 78 ± 2 kcal/mol, energy change -7 ± 1 kcal/mol

From CC(=O)CC(=S)C1CC1
- C=C/C=C(\S)CC(C)=O: Ea = 47 ± 2 kcal/mol, energy change -6 ± 1 kcal/mol
- CC(=O)/C=C(/S)C1CC1: Ea = 51 ± 1 kcal/mol, energy change +3 ± 1 kcal/mol
- CC1(O)CC(=C2CC2)S1: Ea = 55 ± 1 kcal/mol, energy change +21 ± 1 kcal/mol
- CC1(O)C=C(C2CC2)S1: Ea = 56 ± 1 kcal/mol, energy change +13 ± 1 kcal/mol
- CCC1=C(CC(C)=O)S1: Ea = 61 ± 1 kcal/mol, energy change +21 ± 1 kcal/mol
- C=C(O)CC(=S)C1CC1: Ea = 69 ± 1 kcal/mol, energy change +10 ± 1 kcal/mol
- C[C@]1(O)CC(=S)[C@H]2C[C@H]21: Ea = 79 ± 1 kcal/mol, energy change -7 ± 1 kcal/mol
- C=C(C)C(=S)CC(C)=O: Ea = 79 ± 2 kcal/mol, energy change -8 ± 1 kcal/mol